[R]C(O)=CC(=O)CC(C)(C)C ([1,5] hydrogen shift): computed barriers for 5 substituents R (electronic energies, gas phase; lowest routes found; machine-learned potential)

R = difluoromethyl: CC(C)(C)CC(=O)/C=C(\O)C(F)F → CC(C)(C)C/C(O)=C/C(=O)C(F)F

barrier, kcal/mol
CN(C)/C(O)=C/C(=O)CC(C)(C)C → CN(C)C(=O)/C=C(\O)CC(C)(C)C: 1.8 ± 0.9
CC#C/C(O)=C/C(=O)CC(C)(C)C → CC#CC(=O)/C=C(\O)CC(C)(C)C: 3.2 ± 0.5
CC(C)(C)CC(=O)/C=C(\O)C(F)F → CC(C)(C)C/C(O)=C/C(=O)C(F)F: 3.3 ± 0.9
CC(C)(C)CC(=O)/C=C\O → CC(C)(C)C/C(O)=C/C=O: 3.6 ± 0.4
C=C/C(O)=C/C(=O)CC(C)(C)C → C=CC(=O)/C=C(\O)CC(C)(C)C: 6.9 ± 0.5